Easiest reactions found, calculated (gas phase, no zero-point energy; reactants and products apart; closed-shell steps only; from a machine-learned potential)

C=C(O)/N=C/Cl.CCC1C=CO1

| product | reaction energy (kcal/mol) | barrier (kcal/mol) |
|---|---|---|
| CC[C@@H]1C[C@H](CC(=O)/N=C/Cl)O1 | -46.0 ± 0.9 | 19.0 ± 0.9 |
| CC[C@@H]1O[C@H]2[C@@H]1CC(O)=N[C@@H]2Cl | -61.8 ± 0.8 | 32.0 ± 0.9 |
| CC[C@@H]1OC=C1[C@@H](Cl)/N=C(/C)O | -35.3 ± 0.8 | 46.6 ± 0.8 |

CCCC[C@@H](C)[C@H](C)F

| product | reaction energy (kcal/mol) | barrier (kcal/mol) |
|---|---|---|
| C=CC(C)CCCC.F | 16.2 ± 0.6 | 59.6 ± 0.6 |
| C/C=C(\C)CCCC.F | 14.1 ± 0.7 | 61.1 ± 0.6 |
| CCCC1[C@@H](C)[C@@H]1C.F | 20.9 ± 0.6 | 78.5 ± 0.6 |

S=C1CC2=NC2C1

| product | reaction energy (kcal/mol) | barrier (kcal/mol) |
|---|---|---|
| [S-]C1=CC2[NH+]=C2C1 | 16.1 ± 2.1 | 41.6 ± 0.5 |
| C=C1CC2=CN2S1 | 29.3 ± 0.5 | 52.3 ± 0.5 |
| SC1=CC2=NC2C1 | 6.8 ± 0.5 | 63.2 ± 0.5 |
| S=C1C=CN=CC1 | -46.8 ± 0.5 | 66.0 ± 0.5 |

C/C(N)=C(\O)OO

| product | reaction energy (kcal/mol) | barrier (kcal/mol) |
|---|---|---|
| CC(N)=C=O.OO | 22.8 ± 0.5 | 46.1 ± 0.5 |

C#C[C@@H](C=S)[Si@H](C)SC

| product | reaction energy (kcal/mol) | barrier (kcal/mol) |
|---|---|---|
| CS[SiH](C)C=C=CC=S | -8.2 ± 0.6 | 36.4 ± 0.6 |
| C=C1[C@@H](C=S)[Si@@]1(C)SC | 0.3 ± 0.6 | 56.4 ± 0.6 |
| C=C1[C@@H](C=S)[Si@]1(C)SC | 0.2 ± 0.6 | 58.1 ± 0.7 |

C/N=C1/C[C@@H]1[C@@H](F)CO

| product | reaction energy (kcal/mol) | barrier (kcal/mol) |
|---|---|---|
| C=NC(=C)CC(F)CO | -20.5 ± 0.6 | 54.0 ± 2.1 |

FC1CBCO1.ON1C/C1=C/S

| product | reaction energy (kcal/mol) | barrier (kcal/mol) |
|---|---|---|
| ON1C[C@@H]1[C@H](S)B1CO[C@H](F)C1 | -44.9 ± 0.8 | 5.4 ± 0.8 |

C=CCPC(C)F

| product | reaction energy (kcal/mol) | barrier (kcal/mol) |
|---|---|---|
| C=CC/P=C/C.F | 11.6 ± 0.5 | 55.8 ± 0.5 |
| C=CC/P=C\C.F | 12.5 ± 0.5 | 56.2 ± 0.5 |
| CC(F)P1CCC1 | -5.2 ± 0.5 | 61.6 ± 2.1 |
| C=CCPC=C.F | 14.5 ± 0.5 | 63.5 ± 0.5 |
| C.C=CC/P=C\F | 23.8 ± 0.5 | 103.8 ± 0.5 |
| FC1CCCCP1 | -18.9 ± 0.5 | 107.6 ± 0.6 |